[1,5] shift of a group, calculated reaction energy (electronic energies, gas phase; closed-shell steps only; ±0.7 kcal/mol)

reaction energy in kcal/mol
C=C1C=C[C@]2(Cl)[C@@H](Br)[C@H]12 → ClC1=CC=C2C[C@H]2[C@@H]1Br: 19.8
C=C(C)/C(=C\CC)OBN → C=C/C(OBN)=C(/C)CC: -2.9
CCC1=CC=C(C)C1(F)CN → CCC1=C(CN)C(C)(F)C=C1: 1.3
C#CC#CC(=O)C1=C(C)ON1 → C#CC#CC1=C(C(C)=O)NO1: -1.7
CCC1=CC=C(C)C1(F)CN → CCC1(F)C=CC(C)=C1CN: 0.7
C/C(=C/C=O)OC(=O)Cl → CC(=O)/C=C\OC(=O)Cl: -2.3